Loss of carbon dioxide: 12 computed examples (gas phase, no zero-point energy; products apart; closed-shell steps only; from a machine-learned potential, ±0.7 kcal/mol)

(reaction energy; kcal/mol)
- CC(=O)CCOC(=N)CC(=O)O → C=C(N)OCCC(C)=O.O=C=O: 5.5
- CC(=N)OCC(=O)O → COC(C)=N.O=C=O: -5.7
- N=C(CC(=O)O)OCc1ccco1 → CC(=N)OCc1ccco1.O=C=O: -7.2
- N#CCCOC(=N)CC(=O)O → CC(=N)OCCC#N.O=C=O: -7.6
- N=C(Cc1ccccc1)OCCC(=O)O → CCOC(=N)Cc1ccccc1.O=C=O: -5.6
- CC(=O)OCC(=N)OCC(=O)O → COC(=N)COC(C)=O.O=C=O: -7.7
- N=C(CCC(=O)O)OCCl → CCC(=N)OCCl.O=C=O: -4.6
- COC(=N)CC(=O)O → COC(C)=N.O=C=O: -7.0
- N=C(CCC(=O)O)OCCO → CCC(=N)OCCO.O=C=O: -6.0
- CC(=N)OCCC(=O)O → CCOC(C)=N.O=C=O: -5.6
- O=C(O)CC[NH2+][B-](F)(F)F → CC[NH2+][B-](F)(F)F.O=C=O: -2.5
- CCCOC(=N)CC(=O)O → CCCOC(C)=N.O=C=O: -7.1